Substituent effects on [R]COC with hydrogen chloride, computed (gas phase, electronic energies; reactants and products apart; closed-shell steps only; lowest routes found; machine-learned potential, ±0.5 kcal/mol)

R = hydroxy: COCO.Cl → CCl.OCO

| R | barrier (kcal/mol) | reaction energy (kcal/mol) |
|---|---|---|
| dimethylamino | 55 | -4 |
| H | 55 | -3 |
| 2-hydroxyethyl | 57 | -4 |
| vinyl | 57 | -4 |
| hydroxy | 57 | -4 |
| hydroxymethyl | 58 | -3 |
| bromo | 59 | -3 |
| methylthio | 60 | -4 |